Isomers by computed energy, kcal/mol (gas phase, electronic energies; best shapes found; ±0.5 kcal/mol)

isomer,energy
C#CC(CO[SiH3])C(C)=C=O,0.0
C#C[C@@H]1CO[C@]1(C)C(=O)[SiH3],28.4
C/C1=C(\[SiH3])OC=C=CCO1,35.1
C/C1=C(/[SiH3])OC=C=CCO1,53.6
C#C[C@@H]1CO[C@]1(C)C(O)=[SiH2],54.3

isomer,energy
C/C(N)=C(/C)C#N,0.0
CC(=N)C(C)C#N,4.7
C=C(N)C(C)=C=N,30.4
C/C(N)=C1/CC1=N,49.0

isomer,energy
CC(C=N)OC=O,0.0
C[C@@H]1C=N[C@H](O)O1,1.9
C[C@@H]1CN2O[C@@H]2O1,46.0
CC1CN(C=O)O1,48.2
C=CCN1OC1O,59.2

isomer,energy
C/N=C(\O)C(=C=O)C=O,0.0
CN1OC=C=C(O)C1=O,71.2
C[N+]1=C(O)C([O-])=C=CO1,82.6